Easiest reactions found, calculated (gas phase, no zero-point energy; relative to separate molecules; ±3 kJ/mol)

**C=P.Nc1ccc(CF)cc1**
* NC1=C[C@@H]2PC[C@H]1C=C2CF, barrier 82 kJ/mol   energy change -39 kJ/mol  ([4+2] cycloaddition)
* NC1=CC(CP)/C(=C/F)C=C1, barrier 140 kJ/mol   energy change 22 kJ/mol  (addition)
* NC1=CC(CP)/C(=C\F)C=C1, barrier 146 kJ/mol   energy change 18 kJ/mol  (addition)